Calculated relative energies of isomers, kcal/mol (gas phase, no zero-point energy; best shapes found; ±0.7 kcal/mol)

C=C1CC(C)(F)C=C=CN1  0.0
C=C(C)NC#C/C=C(/C)F  5.5
C=C1CC(/C=C(/C)F)[C]N1  7.1
CC1=[NH+][C-]=C(/C=C(/C)F)C1  13.5

O=C(CF)OC1OCC(=O)O1  0.0
O=COC(=O)COC(=O)CF  1.5
O=CCOC(=O)OC(=O)CF  8.6
O=C1COC(O/C(O)=C\F)O1  27.0

N#CC12CCCC1=CPC2  0.0
C/P=C\C1=C(C#N)CCC1  9.2
N#C[C@]12CCC[C@]13CP3C2  9.6
N=C1P2C=C3CCCC13C2  21.0
C=CCC1=CPCC1=C=N  37.4
C=P/C=C1/CCCC1=C=N  38.7

CC(=S)C=C=C/C(N)=C/N  0.0
CC(=S)C#C/C=C(/N)CN  0.7
CC(=S)C#CCC1(N)CN1  22.0